Computed activation energies (gas phase, electronic energies; relative to separate molecules; closed-shell steps only)

From C=NC1(C)C(=C)P1ON

| product | barrier (kcal/mol) | kind |
|---|---|---|
| CC1=NCC/C1=P\ON | 27.6 ± 2.1 | [3,3] sigmatropic shift |
| C#N.CC1=C(C)P1ON | 43.4 ± 0.6 | loss of hydrogen cyanide |
| C#CP(ON)/C(C)=N\C | 45.9 ± 0.6 |  |
| C=C1P2ONCNC12C | 48.0 ± 0.7 |  |

* * *

From C[C@H]1CO[C@]1(O)C#CBr

| product | barrier (kcal/mol) | kind |
|---|---|---|
| CC(CO)C(=O)C#CBr | 39.3 ± 0.6 |  |
| CC(C=O)C(O)=C=CBr | 54.9 ± 0.6 |  |

* * *

From C=CC=C.[N-]=[N+]=C[SiH3]

| product | barrier (kcal/mol) | kind |
|---|---|---|
| C=C[C@H]1CN=N[C@@H]1[SiH3] | 18.7 ± 0.6 | [3+2] cycloaddition |
| C=CC1CN1/N=C/[SiH3] | 37.1 ± 0.6 | [2+1] cycloaddition |

* * *

From C/[O+]=C(\O)C[Si](C)(C)C

| product | barrier (kcal/mol) | kind |
|---|---|---|
| C=C(O)[O+](C)[Si](C)(C)C | 36.9 ± 0.6 | [1,3] shift of a group |
| C=C(OC)[OH+][Si](C)(C)C | 38.5 ± 0.6 | [1,3] shift of a group |
| CO.C[Si](C)(C)CC#[O+] | 54.1 ± 0.6 | loss of methanol |
| CO/C([OH2+])=C/[Si](C)(C)C | 78.1 ± 0.6 | [1,3] hydrogen shift |

* * *

From C/N=C(/C)C1CCN=C1C

| product | barrier (kcal/mol) | kind |
|---|---|---|
| C=C(NC)C1CCN=C1C | 64.5 ± 0.7 | [1,3] hydrogen shift |
| C=N/C(C)=C\CC/N=C/C | 67.5 ± 0.7 |  |
| C=C=NC.CC1=CCCN1 | 73.9 ± 0.7 |  |
| C=N/C(C)=C\C(C)=N/CC | 82.3 ± 0.7 |  |

* * *

From C1=CCC=C1.C=[N+]=[N-]

| product | barrier (kcal/mol) | kind |
|---|---|---|
| C1=C[C@H]2N=NC[C@H]2C1 | 15.3 ± 0.6 | [3+2] cycloaddition |
| C1=C[C@H]2CN=N[C@H]2C1 | 16.5 ± 0.6 | [3+2] cycloaddition |
| C1=C[C@H]2C[C@H]2C1.N#N | 20.4 ± 0.6 |  |
| C=[N+]1[N-][C@H]2C=C[C@@H]1C2 | 25.9 ± 0.6 | [4+2] cycloaddition |
| C=NN1[C@H]2C=CC[C@H]21 | 26.9 ± 0.6 | [2+1] cycloaddition |
| [N-]=[N+]1C[C@H]2C=C[C@@H]1C2 | 33.2 ± 0.6 | [4+2] cycloaddition |

* * *

From CC/C(OC#N)=C(\C)Cl

| product | barrier (kcal/mol) | kind |
|---|---|---|
| CC=C=C(C)Cl.N=C=O | 48.1 ± 0.6 | loss of isocyanic acid |
| CC/C(N=C=O)=C(\C)Cl | 62.2 ± 0.7 | [1,3] shift of a group |
| C=C=C(CC)OC#N.Cl | 78.3 ± 0.7 | loss of hydrogen chloride |
| C/C(Cl)=C1\CCC(=N)O1 | 81.3 ± 0.6 |  |
| C/C(Cl)=C1/OC(=N)C1C | 84.0 ± 0.7 |  |

* * *

From C=CC(=C)OC.[N-]=[N+]=CCCl

| product | barrier (kcal/mol) | kind |
|---|---|---|
| C=C[C@]1(OC)C[C@H](CCl)N=N1 | 20.3 ± 0.8 | [3+2] cycloaddition |
| C=C(OC)[C@H]1C[C@@H]1CCl.N#N | 21.0 ± 0.8 |  |
| C=C[C@]1(OC)CN=N[C@H]1CCl | 22.4 ± 0.8 | [3+2] cycloaddition |
| COC1=CC/[N+](=C/CCl)[N-]C1 | 30.0 ± 0.8 | [4+2] cycloaddition |
| C=CC1(OC)CN1/N=C/CCl | 30.9 ± 2.2 | [2+1] cycloaddition |
| C=C(OC)C1CN1/N=C\CCl | 33.0 ± 0.8 | [2+1] cycloaddition |
| C=CC(C)([N-][N+]#CCCl)OC | 37.8 ± 0.8 | addition |

* * *

From BO.C=[N+]=[N-]

| product | barrier (kcal/mol) | kind |
|---|---|---|
| C=NNBO | 11.1 ± 0.3 | addition |
| [H][H].[N-]=[N+]=CBO | 32.6 ± 0.3 |  |
| BN(O)N=C | 48.3 ± 0.4 |  |

* * *

From C/C=C/N(CBr)NC

| product | barrier (kcal/mol) | kind |
|---|---|---|
| C=N.CC/C=N/CBr | 42.5 ± 0.6 |  |
| C/C=C/N([CH-]Br)[NH2+]C | 63.5 ± 0.6 | [1,3] hydrogen shift |

* * *

From CC(Cl)N(C)P.CC1C(=O)N1S

| product | barrier (kcal/mol) | kind |
|---|---|---|
| C[C@H](Cl)N(C)PO[C@H]1[C@@H](C)N1S | 37.5 ± 0.8 | addition |

* * *

From C=CC#CC(F)CC

| product | barrier (kcal/mol) | kind |
|---|---|---|
| C=C.C=CC=C=CF | 60.5 ± 0.6 | loss of ethylene |
| CC=C=C=C(F)CC | 69.0 ± 0.6 | [1,5] hydrogen shift |
| CC=C=C1[C@H](C)[C@@H]1F | 77.5 ± 0.6 |  |
| C=C=C=C=CCC.F | 77.9 ± 0.6 | loss of hydrogen fluoride |
| C=CC1=CC1(F)CC | 78.3 ± 0.6 |  |
| CC=C=C1[C@H](C)[C@H]1F | 80.3 ± 0.6 |  |